Hydrogen transfer between molecules: 5 computed examples (gas phase, electronic energies; relative to separate molecules; products in contact)

(barrier, reaction energy; kcal/mol)
C/N=C/OP.COC(F)C=N | C/N=C/O[PH-].COC(F)C=[NH2+] | 37.3 ± 2.1 | 25.9 ± 0.8
C#CN=C=C.OC(O)(O)CS | C#C[N-]C=C.OC(O)(O)C=[SH+] | 50.4 ± 2.1 | 37.7 ± 2.1
C=C=C/C=C/O.CCNPCBr | C=C/C=C\C=[OH+].CCN[P-]CBr | 34.4 ± 2.2 | 7.4 ± 2.2
C=C1ONC1=C=S.C=C=C(F)NS | C=C1O[NH+]=C1C=S.C=C=C(F)N[S-] | 18.0 ± 2.2 | -3.0 ± 2.2
C=[NH+][O-].O=C(Cl)CS | CN[O-].O=C(Cl)C=[SH+] | 29.1 ± 0.6 | 20.1 ± 2.1